Easiest reactions found, calculated (electronic energies, gas phase; reactants and products apart; closed-shell steps only; from a machine-learned potential)

Reactant: C=C=CF.CNC
Product: [CH2-]/C(=C/F)[NH+](C)C
Reaction energy: 17.7 ± 0.5 kcal/mol
Barrier: 20.8 ± 0.5 kcal/mol

Reactant: C=C=CF.CNC
Product: C=[C-]C(F)[NH+](C)C
Reaction energy: 23.3 ± 0.5 kcal/mol
Barrier: 27.4 ± 0.5 kcal/mol

---

Reactant: C[C@@H]1C[C@@H](N)C[C@H](CN)C1
Product: C[C@H](CN)C[C@H](C)CC=N
Reaction energy: 18.1 ± 0.7 kcal/mol
Barrier: 102.4 ± 0.7 kcal/mol

Reactant: C[C@@H]1C[C@@H](N)C[C@H](CN)C1
Product: C=N.C[C@H]1CCC[C@H](N)C1
Reaction energy: 22.7 ± 0.7 kcal/mol
Barrier: 105.4 ± 0.7 kcal/mol

---

Reactant: Nc1ccc(C(O)Cc2cccs2)cc1
Product: Cc1cccs1.Nc1ccc(C=O)cc1
Reaction energy: 10.0 ± 1.1 kcal/mol
Barrier: 86.1 ± 1.1 kcal/mol

---

Reactant: O=C1N[C@@H]2N=C(F)[C@H]12
Product: N=C/N=C(/F)C=C=O
Reaction energy: -8.0 ± 0.6 kcal/mol
Barrier: 28.8 ± 0.6 kcal/mol

Reactant: O=C1N[C@@H]2N=C(F)[C@H]12
Product: N#CF.N=CC=C=O
Reaction energy: 26.4 ± 0.6 kcal/mol
Barrier: 55.5 ± 0.6 kcal/mol

Reactant: O=C1N[C@@H]2N=C(F)[C@H]12
Product: N=C1O[C@@]2(F)N=C[C@@H]12
Reaction energy: 17.5 ± 0.6 kcal/mol
Barrier: 58.4 ± 0.6 kcal/mol

Reactant: O=C1N[C@@H]2N=C(F)[C@H]12
Product: O=C=NC1C=C(F)N1
Reaction energy: 1.2 ± 0.6 kcal/mol
Barrier: 66.5 ± 0.6 kcal/mol

---

Reactant: C[C@@H]1CC[C@H]([C@@H](C)S)C=C=N1
Product: C[C@@H]1CC[C@H]2CC(=N1)S[C@@H]2C
Reaction energy: -24.2 ± 0.8 kcal/mol
Barrier: 29.9 ± 0.8 kcal/mol

Reactant: C[C@@H]1CC[C@H]([C@@H](C)S)C=C=N1
Product: [C-]#[N+][C@H](C)CC[C@H]1CS[C@@H]1C
Reaction energy: -8.5 ± 0.8 kcal/mol
Barrier: 45.6 ± 0.8 kcal/mol

Reactant: C[C@@H]1CC[C@H]([C@@H](C)S)C=C=N1
Product: C=CS.CC1CCC=CC=N1
Reaction energy: 4.0 ± 0.8 kcal/mol
Barrier: 64.7 ± 0.8 kcal/mol

Reactant: C[C@@H]1CC[C@H]([C@@H](C)S)C=C=N1
Product: C[C@@H]1C[C@H]2C(=N1)C[C@H]2[C@@H](C)S
Reaction energy: -10.9 ± 0.8 kcal/mol
Barrier: 87.4 ± 0.8 kcal/mol

---

Reactant: C=C=CCC=C.C=CO
Product: C=CCCC(=C)CC=O
Reaction energy: -43.4 ± 0.4 kcal/mol
Barrier: 26.1 ± 0.4 kcal/mol

Reactant: C=C=CCC=C.C=CO
Product: C=C=CCCCCC=O
Reaction energy: -32.7 ± 0.4 kcal/mol
Barrier: 29.6 ± 0.4 kcal/mol

Reactant: C=C=CCC=C.C=CO
Product: C=CC/C=C\CCC=O
Reaction energy: -42.5 ± 0.4 kcal/mol
Barrier: 30.5 ± 0.4 kcal/mol

Reactant: C=C=CCC=C.C=CO
Product: C=C=C/C=C/CC(C)O
Reaction energy: -28.4 ± 0.4 kcal/mol
Barrier: 36.0 ± 0.4 kcal/mol

Reactant: C=C=CCC=C.C=CO
Product: C=CCC#CCC(C)O
Reaction energy: -27.1 ± 0.4 kcal/mol
Barrier: 36.5 ± 0.4 kcal/mol

Reactant: C=C=CCC=C.C=CO
Product: C=C/C=C/C(=C)C(C)O
Reaction energy: -43.8 ± 0.4 kcal/mol
Barrier: 36.5 ± 0.4 kcal/mol

Reactant: C=C=CCC=C.C=CO
Product: C#CC(CC=C)CCO
Reaction energy: -20.4 ± 0.4 kcal/mol
Barrier: 38.3 ± 0.4 kcal/mol